Calculated reactions, lowest barriers found (gas phase, no zero-point energy; reactants and products apart; closed-shell steps only)

reaction, barrier, reaction energy (kJ/mol)
CC(N)CNO>>C=N.CC=N.O,231 ± 2,-5 ± 2
CC(N)CNO>>CC(N)C=N.O,264 ± 2,-104 ± 2
CC(N)CNO>>C=CCNO.N,310 ± 2,+79 ± 2
CC(N)CNO>>C=NO.CCN,409 ± 2,+64 ± 2
CC(N)CNO>>NCCCNO,513 ± 2,+6 ± 2
COC(P)SC.NC1=CCC=C1>>CO[C@@H](P[C@H]1C=C(N)CC1)SC,114 ± 4,-101 ± 4
COC(P)SC.NC1=CCC=C1>>CO[C@@H](P[C@@H]1CCC=C1N)SC,135 ± 4,-105 ± 4
COC(P)SC.NC1=CCC=C1>>CO[C@@H](P[C@H]1CCC=C1N)SC,138 ± 4,-90 ± 4
COC(P)SC.NC1=CCC=C1>>CO[C@@H](P[C@H]1CC=C(N)C1)SC,281 ± 4,-92 ± 4
C[Si@@]12CP1[C@@H]2OC#CCl>>C=[Si](C)/P=C/OC#CCl,148 ± 3,+59 ± 3
CC[C@@H](N)[C@@](C)(O)CC>>C/C=C(\C)C(N)CC.O,285 ± 3,+54 ± 3
CC[C@@H](N)[C@@](C)(O)CC>>C/C=C/C(C)(O)CC.N,310 ± 3,+57 ± 3
CC[C@@H](N)[C@@](C)(O)CC>>C.CCC(=O)C(N)CC,357 ± 3,+26 ± 3
CC[C@@H](N)[C@@](C)(O)CC>>CC.CCC(N)C(C)=O,359 ± 3,+36 ± 3
CC[C@@H](N)[C@@](C)(O)CC>>CCC(C)=O.CCCN,383 ± 3,+44 ± 3
CC[C@@H](N)[C@@](C)(O)CC>>CC.CC/C(N)=C(/C)O,485 ± 3,+83 ± 3
C=NO[Si@@H]1C[C@H](O)N1>>C=NO[SiH](N)CC=O,196 ± 2,-48 ± 2
C=NO[Si@@H]1C[C@H](O)N1>>CN1O[Si@@]12C[C@H](O)N2,219 ± 2,+25 ± 2
C=NO[Si@@H]1C[C@H](O)N1>>C#N.O[C@H]1C[Si@@H](O)N1,252 ± 2,-118 ± 2
C=NO[Si@@H]1C[C@H](O)N1>>N=CO[Si@@H]1C[C@H](O)N1,360 ± 2,-159 ± 2
C/C(F)=C1/NS1.CCC=C=O>>CCCC(=O)C(C)(F)C1=NS1,87 ± 3,-149 ± 3
C/C(F)=C1/NS1.CCC=C=O>>CCC/C([O-])=S1#[N+]C/1=C(/C)F,95 ± 3,-21 ± 3
C/C(F)=C1/NS1.CCC=C=O>>CCC1C(=O)[S+]2N[C-]2C1(C)F,126 ± 3,-33 ± 3
C=C1[C@@H]2[C@H](C)[C@H]12>>C=C=C/C=C\C,179 ± 1,-86 ± 1
C=C1[C@@H]2[C@H](C)[C@H]12>>C=CC1C=C1C,229 ± 1,-5 ± 1
C=C1[C@@H]2[C@H](C)[C@H]12>>C[C@@]12C[C@H]3[C@@H]1[C@H]32,429 ± 1,+57 ± 1
NC(O)(S)CCNO>>NC(=O)CCNO.S,113 ± 2,-24 ± 2
NC(O)(S)CCNO>>[NH3+]C(O)([S-])CCNO,118 ± 2,+56 ± 2
NC(O)(S)CCNO>>NC(=S)CCNO.O,145 ± 2,-13 ± 2
NC(O)(S)CCNO>>N=C(S)CCNO.O,230 ± 2,+34 ± 2
NC(O)(S)CCNO>>N=CCC(N)(O)S.O,259 ± 2,-100 ± 2